Computed activation energies (gas phase, no zero-point energy; closed-shell steps only; from a machine-learned potential)

Start: COC#CCNCCl

| product | barrier (kcal/mol) | kind |
|---|---|---|
| C=NCC#COC.Cl | 28.0 ± 0.6 | loss of hydrogen chloride |

Start: CC(=O)O[SiH2]CP(C)C

| product | barrier (kcal/mol) | kind |
|---|---|---|
| C=C=O.CP(C)C[SiH2]O | 74.4 ± 0.6 | loss of ketene |
| C=C(O)O[SiH2]CP(C)C | 75.3 ± 0.6 | [1,3] hydrogen shift |
| CO[SiH2]CP(C)C.[C-]#[O+] | 113.1 ± 0.7 | loss of carbon monoxide |

Start: C[C@]12CN[C@H](CO1)N2

| product | barrier (kcal/mol) | kind |
|---|---|---|
| CC1=NC(CO)NC1 | 51.1 ± 0.6 |  |
| CC1(CN)N=CCO1 | 59.2 ± 0.6 |  |
| CC1(N)CN=CCO1 | 62.1 ± 0.6 |  |
| C[C@]12C[NH2+][C@H]([CH-]O1)N2 | 72.5 ± 0.6 | hydrogen shift |
| CNC1COC(C)=N1 | 80.2 ± 0.6 |  |
| C[C@@]12CN[C@@H](CN1)O2 | 108.3 ± 0.6 |  |

Start: C#C[SiH2]CNC(C)=O

| product | barrier (kcal/mol) | kind |
|---|---|---|
| C#C[Si@H]1CN[C@@H](C)O1 | 45.8 ± 0.6 |  |
| C#C[SiH2]C/N=C(\C)O | 46.6 ± 0.6 | [1,3] hydrogen shift |
| C=C1CN=C(C)O[SiH2]1 | 64.5 ± 0.7 |  |
| C#C[SiH2]CNC(=C)O | 69.1 ± 0.6 | [1,3] hydrogen shift |
| C.C#C[SiH2]CN=C=O | 86.8 ± 0.6 | loss of methane |
| CC(=O)N1C=C[SiH2]C1 | 87.0 ± 0.6 |  |

Start: Br[SiH2]Cc1ccco1

| product | barrier (kcal/mol) | kind |
|---|---|---|
| C=C=C/C=C\O[SiH2]Br | 60.0 ± 0.6 |  |
| Br[Si@H]1C[C@@]12C=CCO2 | 61.7 ± 0.6 |  |
| O/C=C\C=C=C[SiH2]Br | 84.6 ± 0.6 |  |
| Br[SiH2]/C=C1/C=CCO1 | 87.6 ± 0.6 | [1,5] hydrogen shift |

Start: CO[C@H]1CCN[C@@H]1N

| product | barrier (kcal/mol) | kind |
|---|---|---|
| COC(C=N)CCN | 50.9 ± 0.6 |  |
| COC1C=NCC1.N | 59.6 ± 0.6 | loss of ammonia |
| COCCCNC=N | 89.7 ± 0.6 |  |

Start: CC/C=C1\CN1C

| product | barrier (kcal/mol) | kind |
|---|---|---|
| CCC1C/C1=N/C | 39.0 ± 2.1 | [1,3] shift of a group |
| C=NC/C=C/CC | 69.1 ± 0.5 |  |

Start: C=NO[C@]1(CC)N[C@H]1Cl

| product | barrier (kcal/mol) | kind |
|---|---|---|
| C=[NH+][O-].CCC1=NC1Cl | 33.6 ± 0.6 |  |
| C=NO/C(CC)=N\CCl | 68.3 ± 0.6 |  |
| C=NOC(CC)/N=C/Cl | 68.6 ± 0.6 |  |

Start: NC[SiH2]Cc1ccc(N)cc1

| product | barrier (kcal/mol) | kind |
|---|---|---|
| NC[Si@H]1C[C@@]12C=C[C@H](N)C=C2 | 68.7 ± 0.8 |  |
| NC1=C[C@H]2NC[SiH2]C[C@@H]2C=C1 | 75.8 ± 0.8 |  |

Start: C=C1C=NCOC1C

| product | barrier (kcal/mol) | kind |
|---|---|---|
| CC1=CN=COC1C | 60.8 ± 0.6 | [1,5] hydrogen shift |
| C=CC(=C)/C=N\CO | 72.0 ± 0.6 |  |
| C=N[C@H]1O[C@H](C)C1=C | 72.7 ± 0.6 | [1,3] shift of a group |
| C=C=CN=C.CC=O | 82.8 ± 0.6 | retro-[4+2] cycloaddition |
| C=NCC(=C)C(C)=O | 95.7 ± 2.1 |  |

Start: S=C=C=NN1NS1

| product | barrier (kcal/mol) | kind |
|---|---|---|
| S=C=C1N=NNS1 | 15.1 ± 2.2 | [1,3] shift of a group |

Start: COCC[SiH2]Oc1ccccc1

| product | barrier (kcal/mol) | kind |
|---|---|---|
| C=C[SiH2]Oc1ccccc1.CO | 64.6 ± 0.8 | loss of methanol |